Loss of water: 11 computed examples (gas phase, electronic energies; products apart; closed-shell steps only)

barrier, reaction energy in kJ/mol
CC[C@H](O)[C@@H](C)NC → CC/C=C(/C)NC.O: 312 ± 2, 47 ± 2
C[C@]1(O)CO[C@H](F)O1 → C=C1COC(F)O1.O: 302 ± 2, 89 ± 2
CC/C(CC(N)O)=N/C → CC/C(CC=N)=N/C.O: 233 ± 3, 55 ± 3
NC1=NCCC1(O)S → NC1=NCCC1=S.O: 180 ± 2, 33 ± 2
N[C@H]1N=C=C[C@@](N)(F)[C@]1(N)O → N=C1[C@@H](N)N=C=C[C@@]1(N)F.O: 246 ± 3, 63 ± 3
C/C(F)=N/C(N)N(O)S → C/C(F)=N/C(N)N=S.O: 163 ± 3, -38 ± 9
C=C1CN(O)CS1 → C=C1C=NCS1.O: 240 ± 2, -128 ± 2
C/C(O)=C1/CN(C)C(Cl)=N1 → C=C=C1CN(C)C(Cl)=N1.O: 359 ± 3, 139 ± 3
C[C@H](O)C1=C[C@@](C)(Br)N1 → C=CC1=CC(C)(Br)N1.O: 294 ± 3, 45 ± 3
C=C(C)OCN1NC1(O)CC → C=C(C)OCN1N=C1CC.O: 294 ± 3, 109 ± 3
CSC(N)(O)C/N=C/Cl → CSC(=N)C/N=C/Cl.O: 225 ± 3, 44 ± 3